Isomers by computed energy, kJ/mol (electronic energies, gas phase; best shapes found; ±2 kJ/mol)

isomer,energy
C=C(C=C=C=O)CN,0
NCC1=CC(=C=O)C1,6
N[C@H]1[C@H]2CC(=C=O)[C@@H]12,34
O=C=C1CC2(CN2)C1,43
NCC1=C[C@H]2C(=O)[C@@H]12,92
NCC1=CC(C=O)=C1,119

---

isomer,energy
C=C(C)CCC(C)=S,0
C=CC(C)CC(C)=S,8
CC(=S)CC1(C)CC1,26
C/C(S)=C\C1(C)CC1,42
CC1=[S+][CH-]C(C)(C)C1,87
C[C-]1CC2(C)CC2[SH+]1,242

---

isomer,energy
CCS(=O)SCC(F)F,0
CS(=O)CSCC(F)F,35
C[S+](O)[CH-]SCC(F)F,127
[CH2-][S+](O)CSCC(F)F,153

---

isomer,energy
OC1CSCC1(F)F,0
O=CCSCC(F)F,49
O/C=C/SCC(F)F,81
O=CCSC(F)CF,95

---

isomer,energy
NC1(Br)N=CCN1,0
BrNC1=NCCN1,72
NN1CCN=C1Br,103
BrC12NCCN1N2,160
BrC1=[NH+][N-]CCN1,190

---

isomer,energy
N=C([O-])C(Cl)CCCO,0
NC(=O)C(Cl)C[CH-]CO,172
NC(=O)C(Cl)CC[CH-]O,227

---

isomer,energy
C[C@H]1CO[C@@H](CC=N)S1,0
C[C@]1(CO)S[C@@H]1/C=C/N,11
CC(CO)S/C=C/C=N,35

---

isomer,energy
NC(=O)C1=CC1c1ccc(F)cc1,0
N/C(O)=C1C=C\1c1ccc(F)cc1,125
N=C1O[C@H]2C=C(F)C=C[C@@H]2[C@H]2C=C12,222

---

isomer,energy
CC(C)=N/C(C)=N\C(Br)C=N,0
CC(/N=C(\Br)C=N)=N/C(C)C,3
C/C(=N/[C@H](Br)C=N)N1C[C@@H]1C,83

---

isomer,energy
CC1(C)CSCN1,0
CC1CNCSC1,13
C=C(C)CSCN,72